Computed reactions, easiest found (electronic energies, gas phase; reactants and products apart)

CC(=O)CCC(=N)CO

| product | barrier (eV) | reaction energy (eV) |
|---|---|---|
| C=C1CCC(N)(CO)O1 | 1.80 ± 0.03 | +0.07 ± 0.03 |
| CC1(O)CC=C(CO)N1 | 1.92 ± 0.03 | +0.09 ± 0.03 |
| C=C(O)CCC(=N)CO | 3.17 ± 0.03 | +0.55 ± 0.03 |
| CC(=O)CCC#N.CO | 4.32 ± 0.09 | +0.47 ± 0.03 |
| C=O.CC(=O)CCC=N | 4.63 ± 0.03 | +1.02 ± 0.03 |

C#CCC(C)=N.c1cc[nH]c1

| product | barrier (eV) | reaction energy (eV) |
|---|---|---|
| C#CC[C@@](C)(N)[C@H]1C=CN=C1 | 1.23 ± 0.03 | -0.06 ± 0.03 |
| CC(=N)C=C=CC1CC=CN1 | 1.73 ± 0.03 | -0.21 ± 0.03 |
| C=C(CC(C)=N)C1C=CN=C1 | 2.28 ± 0.03 | -0.92 ± 0.03 |
| C#CC/C(C)=N/C1C=CCN1 | 2.76 ± 0.09 | +0.38 ± 0.03 |
| C#CCC(=N)CC1C=CCN1 | 2.90 ± 0.03 | +0.24 ± 0.03 |

N=C(O)Cc1ccco1

| product | barrier (eV) | reaction energy (eV) |
|---|---|---|
| NC(=O)Cc1ccco1 | 1.52 ± 0.03 | -0.50 ± 0.03 |
| C=C1CC=CO1.N=C=O | 2.15 ± 0.03 | +0.96 ± 0.03 |
| N#CCc1ccco1.O | 2.88 ± 0.03 | +0.47 ± 0.03 |
| N=C1C[C@@H]2OC=C[C@H]2O1 | 3.11 ± 0.03 | +1.46 ± 0.03 |
| N/C(O)=C\c1ccco1 | 3.11 ± 0.03 | +0.28 ± 0.03 |
| N=C=Cc1ccco1.O | 3.58 ± 0.03 | +1.49 ± 0.03 |
| Cc1ccco1.N=C=O | 3.62 ± 0.03 | +0.17 ± 0.03 |
| N=C(O)C=C=C/C=C\O | 3.69 ± 0.03 | +1.51 ± 0.03 |
| O=C1CC2=CCC(N1)O2 | 3.81 ± 0.03 | +1.05 ± 0.03 |

CCC1=CCC=C1O

| product | barrier (eV) | reaction energy (eV) |
|---|---|---|
| CCC1=C(O)C=CC1 | 1.39 ± 0.01 | +0.06 ± 0.01 |
| CCC1=C(O)CC=C1 | 1.50 ± 0.02 | +0.08 ± 0.01 |
| CCC1=CCCC1=O | 2.69 ± 0.02 | -0.59 ± 0.01 |